Calculated barriers (gas phase, no zero-point energy; from a machine-learned potential, ±0.03 eV)

From CCC(C)SC#CNC
→ C=CCC.CNC=C=S: Ea = 1.99 eV
→ C/C=C\C.CNC=C=S: Ea = 1.99 eV
→ CCC(C)S[C]/C=N\C: Ea = 3.02 eV  ([1,2] hydrogen shift)

From C=NC(P)(OC)OCN
→ C=O.CO/C(P)=N\CN: Ea = 1.39 eV  (loss of formaldehyde)
→ C/N=C(\P)OCN.C=O: Ea = 1.60 eV  (loss of formaldehyde)
→ C/N=C(/P)OC.NC=O: Ea = 1.70 eV
→ C=N.C=NC(O)(P)OC: Ea = 1.98 eV
→ COC1(P)NCNCO1: Ea = 2.03 eV
→ C=NC(=P)OCN.CO: Ea = 2.16 eV  (loss of methanol)
→ COC1(OCN)PN1C: Ea = 2.22 eV
→ C=NC(=P)OC.NCO: Ea = 2.27 eV